Easiest reactions found, calculated (gas phase, no zero-point energy; products apart; closed-shell steps only; from a machine-learned potential)

reaction, reaction energy, barrier (kcal/mol)
COP1C(C)=C[C@H](O)[C@@]1(C)O >> CO/P=C(\C)CC(O)C(C)=O  4.8 ± 0.8  62.3 ± 0.8
COP1C(C)=C[C@H](O)[C@@]1(C)O >> COP(C(C)=O)C(C)/C=C\O  6.3 ± 0.8  62.9 ± 2.1
COP1C(C)=C[C@H](O)[C@@]1(C)O >> COP1C(C)=C=CC1(C)O.O  57.9 ± 0.8  87.6 ± 0.8
C[C@](S)(Br)[C@@H](O)F >> C[C-]([SH+]Br)C(O)F  27.3 ± 0.5  35.9 ± 0.5
C[C@](S)(Br)[C@@H](O)F >> Br.C=C(S)C(O)F  21.8 ± 0.5  39.4 ± 0.5
C[C@](S)(Br)[C@@H](O)F >> Br.CC(=S)C(O)F  17.0 ± 0.5  45.0 ± 0.5
C[C@](S)(Br)[C@@H](O)F >> CC(S)(Br)C=O.F  12.9 ± 0.5  47.0 ± 0.5
C[C@](S)(Br)[C@@H](O)F >> C[C@](F)(S)[C@H](O)Br  4.7 ± 0.5  51.4 ± 0.5
C[C@](S)(Br)[C@@H](O)F >> C[C@](O)(S)[C@@H](F)Br  8.5 ± 0.5  66.8 ± 0.5
C[C@](S)(Br)[C@@H](O)F >> C=C(Br)C(O)F.S  24.5 ± 0.5  74.3 ± 2.1
CC(=O)C(C)(C)CN >> C=C(O)C(C)(C)CN  9.2 ± 0.6  69.9 ± 0.6
CC(=O)C(C)(C)CN >> C.CC1(C)CNC1=O  8.6 ± 0.6  88.9 ± 0.6
CC(=O)C(C)(C)CN >> C.C=C(C)CN.[C-]#[O+]  27.6 ± 0.6  95.4 ± 0.6
CC(=O)C(C)(C)CN >> C=N.CC(=O)C(C)C  23.8 ± 0.6  100.0 ± 0.7
CO[C@]12C[C@H]1CC[C@H]2C >> CO[C@]1(C)C=CC[C@H]1C  -7.5 ± 0.4  82.1 ± 0.4
CO[C@]12C[C@H]1CC[C@H]2C >> COC1=CCCCC1C  -14.4 ± 0.4  88.5 ± 0.4
CO[C@]12C[C@H]1CC[C@H]2C >> CC1CCC2=C1C2.CO  65.8 ± 0.4  92.0 ± 0.4
C=C1COC(=S)C(=O)C1 >> C=C1CSC(=O)C(=O)C1  -14.8 ± 0.6  33.8 ± 0.6
C=C1COC(=S)C(=O)C1 >> C=C1C=C(O)C(=S)OC1  -9.4 ± 0.6  62.5 ± 0.6
C=C1COC(=S)C(=O)C1 >> C=C1CO[C@H]2S[C@@H]1C2=O  8.6 ± 0.7  70.7 ± 2.1
C=C1COC(=S)C(=O)C1 >> C=C(C=O)CC(O)=C=S  20.9 ± 0.6  82.8 ± 0.6
CCC/C(OC)=C(/C)N >> C=C.C=C(OC)C(C)N  24.6 ± 0.6  63.5 ± 0.7
CCC/C(OC)=C(/C)N >> CCCC(OC)C(C)=N  -4.6 ± 0.6  67.1 ± 0.6
CCC/C(OC)=C(/C)N >> C=C(OC)C(C)=N.CC  13.8 ± 0.6  72.0 ± 0.6
CCC/C(OC)=C(/C)N >> CCC=C=C(C)N.CO  28.4 ± 0.7  79.1 ± 0.6
CCC/C(OC)=C(/C)N >> CCC.CO[C]C(C)=N  66.4 ± 0.6  97.8 ± 0.7